Calculated reaction path (gas phase, no zero-point energy; ±6 kJ/mol)

CCCO/N=C\C=O → C#N.CCCOC=O (loss of hydrogen cyanide)

17
reactant, positions in Å
C 1.768 1.108 1.065
C 0.647 0.382 1.793
C 0.138 -0.828 1.044
O -0.464 -0.360 -0.170
N -0.800 -1.448 -0.947
C -1.422 -1.120 -2.020
C -1.802 0.246 -2.442
O -2.377 0.429 -3.494
H 1.427 1.490 0.104
H 2.132 1.948 1.652
H 2.607 0.438 0.880
H 0.993 0.036 2.768
H -0.189 1.058 1.978
H -0.612 -1.369 1.621
H 0.948 -1.511 0.789
H -1.693 -1.939 -2.672
H -1.549 1.073 -1.770

17
transition state, 211 kJ/mol above the reactant
C 1.603 1.523 0.432
C 0.429 0.894 1.165
C 0.282 -0.592 0.880
O 0.105 -0.811 -0.514
N -0.580 -2.494 -1.150
C -1.511 -1.887 -1.660
C -1.359 -0.327 -1.100
O -1.306 0.610 -1.872
H 1.463 1.454 -0.645
H 1.705 2.574 0.696
H 2.535 1.019 0.687
H 0.545 1.004 2.246
H -0.497 1.404 0.892
H -0.557 -1.021 1.436
H 1.188 -1.131 1.158
H -2.310 -2.259 -2.285
H -1.979 -0.323 -0.187

17
product, -161 kJ/mol relative to the reactant
C 1.612 1.477 0.584
C 0.363 1.134 1.385
C -0.163 -0.250 1.081
O -0.478 -0.394 -0.316
N 0.345 -3.681 -2.653
C -0.278 -2.709 -2.690
C -1.746 -0.181 -0.666
O -2.131 -0.310 -1.793
H 1.399 1.513 -0.482
H 2.004 2.446 0.886
H 2.391 0.730 0.743
H 0.576 1.170 2.456
H -0.420 1.871 1.195
H -1.049 -0.479 1.675
H 0.591 -1.010 1.280
H -0.862 -1.804 -2.672
H -2.399 0.109 0.170

Changing bonds at start, saddle and product (Å; atoms numbered as listed): O4-N5 1.38, 1.93, 4.12; C6-C7 1.48, 1.66, 3.56; O4-C7 2.71, 1.65, 1.33


N=C(CCl)C(=O)N=O → N#CCCl.O=C=NO

11
reactant, positions in Å
N 0.809 1.081 0.945
C 0.074 0.222 0.365
C -0.240 -1.078 1.033
Cl 0.526 -2.395 0.107
C -0.601 0.446 -0.962
O -1.600 -0.102 -1.321
N -0.007 1.466 -1.896
O 1.142 1.184 -2.146
H 0.948 1.916 0.377
H 0.170 -1.078 2.036
H -1.309 -1.272 1.039

11
transition state, 106 kJ/mol above the reactant
N 1.330 -0.004 0.964
C 0.530 0.194 0.083
C 0.403 1.092 -1.097
Cl -0.213 2.671 -0.581
C -1.169 -0.684 0.237
O -2.018 -0.212 -0.447
N -0.739 -1.708 0.891
O 0.026 -1.753 1.906
H 1.001 -0.853 1.639
H 1.389 1.229 -1.529
H -0.296 0.681 -1.816

11
product, -61 kJ/mol relative to the reactant
N 1.080 0.183 0.917
C 0.793 0.893 0.053
C 0.393 1.745 -1.058
Cl 0.091 3.402 -0.503
C -1.086 -1.625 0.083
O -1.521 -0.999 -0.810
N -0.674 -2.454 0.877
O -0.027 -2.190 2.083
H 0.536 -1.416 1.900
H 1.178 1.768 -1.807
H -0.521 1.345 -1.489

Changing bonds at start, saddle and product (Å; atoms numbered as listed): N1-H9 1.02, 1.13, 1.96; C2-C5 1.51, 1.92, 3.14; O8-H9 2.63, 1.35, 0.97